Lowest calculated barriers found (electronic energies, gas phase; ±0.5 kcal/mol)

**CC(=O)/C=C\C(C)C**
- CC(C)=C/C=C(/C)O: barrier 33 kcal/mol; ΔE 4 kcal/mol
- C=C(C)C/C=C(/C)O: barrier 58 kcal/mol; ΔE 8 kcal/mol
- CC1=CCC(C)(C)O1: barrier 59 kcal/mol; ΔE -5 kcal/mol
- C/C(O)=C/[C@@H]1C[C@@H]1C: barrier 62 kcal/mol; ΔE 15 kcal/mol
- C=C(O)/C=C\C(C)C: barrier 67 kcal/mol; ΔE 11 kcal/mol
- CC(O)=C=CC(C)C: barrier 71 kcal/mol; ΔE 24 kcal/mol
- CC(C)=C[C@@H]1O[C@H]1C: barrier 76 kcal/mol; ΔE 22 kcal/mol